Loss of hydrogen, calculated (gas phase, no zero-point energy; products apart; closed-shell steps only; machine-learned potential)

(barrier, reaction energy; kJ/mol)
C[SiH2]/C(=C/S)CN>>C[SiH2]/C(C=S)=C/N.[H][H]  190 ± 2  70 ± 2
C/C=C(\S)C(O)S>>C=CC(=S)C(O)S.[H][H]  246 ± 2  137 ± 2
CC(S)CNC(C)C>>CC(C)N[C@H]1S[C@H]1C.[H][H]  266 ± 2  123 ± 2
CC(C)[C@H](N)[C@@H](C)S>>CC(C)[C@@]1(N)S[C@@H]1C.[H][H]  269 ± 2  108 ± 2
COC(F)/C(O)=C/O>>COC(F)C(=O)C=O.[H][H]  335 ± 2  122 ± 2
CNC1=C(N)NCC1>>C/N=C1\CCN=C1N.[H][H]  369 ± 2  36 ± 2
CC#CNC#N>>C=C=C=NC#N.[H][H]  377 ± 2  162 ± 2
O=C(CO)NS>>O=CC(=O)NS.[H][H]  398 ± 2  130 ± 2
C=C1CCNC1F>>C=C1CCN=C1F.[H][H]  446 ± 2  105 ± 2
CC(C)CC(C)(C)C>>CC(C)(C)CC1CC1.[H][H]  479 ± 8  173 ± 1